[1,3] hydrogen shift, calculated barrier and reaction energy (gas phase, no zero-point energy; closed-shell steps only; machine-learned potential, ±0.5 kcal/mol)

(barrier, reaction energy; kcal/mol)
O=C(S)OC(F)Cl → OC(=S)OC(F)Cl: 36.7, 9.9
CCSC(C)(F)CN=N → CCSC(C)(F)/C=N/N: 63.7, -5.7
CC1=CNC(=O)C1O → C[C@@H]1C=[NH+]C(=O)[C@H]1[O-]: 67.1, 54.6
NC(S)C(Br)=C=O → [NH3+]C([S-])C(Br)=C=O: 32.3, 21.9
CNC(C)(Cl)CO → C[NH2+]C(C)(Cl)[CH-]O: 79.8, 75.7
CN(O)CCC=S → C[NH+](O)C/C=C/[S-]: 53.2, 30.4
O/C=C\CC1CCC[SiH2]1 → O=CCCC1CCC[SiH2]1: 65.1, -7.7